Loss of hydrogen cyanide: 6 computed examples (gas phase, electronic energies; products apart; closed-shell steps only)

(reaction energy, barrier; eV)
C=NOC(N(C)N)N(C)NC | C#N.CNN(C)C(O)N(C)N | -1.12 ± 0.03 | 2.59 ± 0.09
C=C=C1C(=C)C(C=N)C=C1Cl | C#N.C=C=C1C(=C)C=CC1Cl | 0.38 ± 0.03 | 2.17 ± 0.03
CCOCC(N)C=N | C#N.CCOCCN | 0.46 ± 0.02 | 4.22 ± 0.09
CCN/N=C(/C)SC#N | C#N.CC/N=N/C(C)=S | 1.06 ± 0.03 | 2.24 ± 0.03
C=NS/C(=C\C)C(Br)NC | C#N.CCC(=S)C(Br)NC | -0.24 ± 0.03 | 1.70 ± 0.03
CC[C@H](OC)[C@@H](C)C=N | C#N.CCC(CC)OC | 0.38 ± 0.03 | 4.47 ± 0.03